[R]C1C=CCC1 with methyl vinyl ether (addition): calculated barriers against R (gas phase, electronic energies; relative to separate molecules; lowest routes found; ±0.7 kcal/mol)

R = mercapto: C=COC.SC1C=CCC1 → CO[C@@H](C)[C@@H]1C=CC[C@H]1S

R,barrier / kcal/mol,reaction energy / kcal/mol
mercapto,39.9,-21.5
trifluoromethyl,40.0,-22.9
chloro,39.1,-21.8
amino,38.6,-22.3
allyl,38.9,-23.4